Calculated start, saddle point and product (gas phase, electronic energies; machine-learned potential, ±1 kcal/mol)

CC(=O)OC(C(N)=O)c1ccccc1 → CC(=O)O/C=C1\C=CC=CC1.N=C=O (loss of isocyanic acid)

25
reactant, positions in Å
C 1.059 -1.376 -1.257
C 1.334 -1.413 -2.622
C 0.893 -0.385 -3.445
C 0.180 0.682 -2.902
C -0.085 0.723 -1.541
C 0.353 -0.309 -0.710
C 0.110 -0.238 0.770
O -1.259 0.052 0.995
C -1.707 -0.246 2.241
C -3.057 0.354 2.472
O -1.079 -0.901 3.029
C 0.947 0.868 1.439
N 2.283 0.755 1.225
O 0.443 1.727 2.127
H 1.385 -2.186 -0.616
H 1.879 -2.247 -3.039
H 1.100 -0.413 -4.505
H -0.167 1.481 -3.542
H -0.640 1.549 -1.114
H 0.371 -1.182 1.249
H -3.531 -0.131 3.317
H -3.672 0.274 1.580
H -2.914 1.411 2.693
H 2.864 1.506 1.555
H 2.622 0.199 0.461

25
transition state, 71.2 kcal/mol above the reactant
C 1.342 -1.198 -1.073
C 1.742 -1.103 -2.473
C 1.096 -0.284 -3.333
C -0.055 0.446 -2.889
C -0.526 0.351 -1.613
C 0.128 -0.496 -0.673
C -0.194 -0.487 0.686
O -1.378 0.146 1.025
C -1.771 -0.002 2.322
C -2.856 0.971 2.649
O -1.294 -0.814 3.065
C 1.175 0.725 1.397
N 2.286 0.311 0.954
O 0.581 1.494 2.099
H 1.463 -2.186 -0.633
H 2.594 -1.681 -2.800
H 1.420 -0.188 -4.359
H -0.570 1.084 -3.594
H -1.400 0.901 -1.299
H 0.063 -1.328 1.319
H -3.336 0.683 3.578
H -3.580 1.022 1.840
H -2.398 1.953 2.759
H 3.102 0.811 1.277
H 2.085 -0.574 -0.371

25
product, 42.3 kcal/mol relative to the reactant
C 1.455 -1.187 -1.109
C 1.604 -1.260 -2.601
C 0.964 -0.397 -3.403
C 0.044 0.591 -2.852
C -0.340 0.540 -1.560
C 0.188 -0.490 -0.679
C -0.382 -0.800 0.493
O -1.498 -0.104 0.917
C -1.842 -0.240 2.225
C -2.987 0.666 2.553
O -1.276 -0.969 2.992
C 1.468 1.516 1.859
N 2.511 1.005 1.504
O 0.405 1.925 2.103
H 1.517 -2.179 -0.660
H 2.294 -1.985 -3.012
H 1.119 -0.425 -4.472
H -0.371 1.343 -3.510
H -1.083 1.223 -1.173
H -0.027 -1.562 1.169
H -3.426 0.368 3.498
H -3.727 0.651 1.758
H -2.600 1.681 2.636
H 3.401 1.263 1.895
H 2.308 -0.621 -0.713

Changing bonds at start, saddle and product (Å; atoms numbered as listed): C7-C12 1.54, 1.96, 3.26; N13-H25 1.00, 1.61, 2.76; C1-H25 2.80, 1.20, 1.10